Calculated barriers (gas phase, no zero-point energy; relative to separate molecules; ±0.4 kcal/mol)

**Br.C#CCN**

| product | barrier (kcal/mol) |
|---|---|
| C#C.C=[NH2+].[Br-] | 32.0 |
| C=C(Br)CN | 34.4 |
| NC/C=C/Br | 41.3 |
| N/C=C\CBr | 42.4 |

* * *

**Br.NCOC(F)(F)F**

| product | barrier (kcal/mol) |
|---|---|
| C=[NH2+].OC(F)(F)F.[Br-] | 9.2 |
| FC(F)(F)OCBr.N | 52.9 |
| FC(F)(F)Br.NCO | 78.5 |

* * *

**Br.NCC1CO1**

| product | barrier (kcal/mol) |
|---|---|
| NCC(Br)CO | 24.1 |

* * *

**Br.CC(=O)CN**

| product | barrier (kcal/mol) |
|---|---|
| CC(O)(Br)CN | 13.5 |
| C.NCC(=O)Br | 49.2 |
| C=[NH2+].CC=O.[Br-] | 50.0 |